[R]C=COC(N)C=C ([3,3] sigmatropic shift): computed barriers against R (gas phase, electronic energies; lowest routes found; from a machine-learned potential, ±0.6 kcal/mol)

R = formyl: C=CC(N)O/C=C/C=O → N/C=C/CC(C=O)C=O

| R | barrier (kcal/mol) | reaction energy (kcal/mol) |
|---|---|---|
| trifluoromethyl | 22.3 | -15.2 |
| formyl | 24.1 | -8.3 |
| H | 24.3 | -16.9 |
| difluoromethyl | 24.4 | -13.9 |
| hydroxy | 25.9 | -20.8 |